Isomers, calculated energies in kcal/mol (gas phase, no zero-point energy; best shapes found; ±0.5 kcal/mol)

C[C@H]1[C@]2(O)BO[C@@]1(C)C2  0.0
BOC(C)(C)C(C)=C=O  1.4
C[C@]12C[C@H](O)[C@@]1(C)BO2  6.5
BO/C(C)=C(\C)C(=C)O  7.7
BOC1(C)CC(O)=C1C  10.3

CC=C=CCC(C)C=O  0.0
CC#C[C@H]1C[C@H](C)CO1  1.4
CC#C/C=C/C(C)CO  7.4
C=C(C)CC(O)C#CC  9.4
C=C=C=CCC(C)CO  19.2

N#C/C=C\COO  0.0
N#C/C=C/COO  0.0
N#CCC1COO1  5.7

CNC(=O)SCC=S  0.0
CNC(=O)SC1CS1  0.5
CNC(=S)OCC=S  13.4
C/N=C(/O)SC1CS1  16.8

CCC1=NCC=C1  0.0
CCC1=NC=CC1  1.9
CCC1=CCC=N1  2.5
[C-]#[N+]/C(=C\C)CC  20.0

C#CN1CC=CC1=O  0.0
C#C/N=C/CC=C=O  29.7
C#CN/C=C\C=C=O  31.1